Calculated barriers for different R in [R]C1=CC1 with formic acid (addition) (gas phase, no zero-point energy; relative to separate molecules; lowest routes found; machine-learned potential)

R = 4-aminophenyl: Nc1ccc(C2=CC2)cc1.O=CO → Nc1ccc(C2(OC=O)CC2)cc1

| R | barrier (kcal/mol) | reaction energy (kcal/mol) |
|---|---|---|
| dimethylamino | 0.1 ± 0.6 | -37.5 ± 0.6 |
| amino | 8.1 ± 0.5 | -40.1 ± 0.5 |
| 4-aminophenyl | 21.8 ± 0.9 | -34.5 ± 0.9 |
| tert-butyl | 22.7 ± 0.4 | -36.0 ± 0.4 |
| allyl | 22.9 ± 0.4 | -38.4 ± 0.4 |
| 4-methoxyphenyl | 23.0 ± 0.6 | -34.6 ± 0.6 |
| 2-hydroxyethyl | 23.4 ± 0.4 | -38.0 ± 0.4 |
| methoxymethyl | 23.5 ± 0.4 | -39.6 ± 0.4 |
| 2-furyl | 24.5 ± 0.5 | -34.5 ± 0.4 |
| fluoromethyl | 25.6 ± 0.6 | -40.2 ± 0.6 |
| formyl | 25.6 ± 0.4 | -41.1 ± 0.3 |
| dihydroxyboryl | 31.3 ± 0.6 | -37.4 ± 0.6 |